Calculated barriers (gas phase, electronic energies; relative to separate molecules; closed-shell steps only; from a machine-learned potential)

reaction, barrier (kcal/mol)
CCCC(Br)CC -> Br.CC/C=C/CC | 50.8 ± 0.5
CCCC(Br)CC -> Br.C/C=C\CCC | 51.4 ± 0.5
CCCC(Br)CC -> Br.CC/C=C\CC | 55.5 ± 0.5
CCCC(Br)CC -> CCCCC(C)Br | 64.3 ± 0.5
CCCC(Br)CC -> CCC(CC)CBr | 69.7 ± 0.6
BrCCC1CC1.CS -> CCC(CCBr)SC | 68.3 ± 0.6
CC(=O)CC(Br)NC(C)=O -> CC(=O)C/C=[NH+]/C(C)=O.[Br-] | 27.6 ± 0.7
CC(=O)CC(Br)NC(C)=O -> CC(=O)/C=C\[NH+]=C(\C)O.[Br-] | 39.0 ± 0.7
CC(=O)CC(Br)NC(C)=O -> CC(=O)NC(Br)/C=C(\C)O | 68.8 ± 0.7
CC(=O)CC(Br)NC(C)=O -> C=C=O.CC(=O)NC(C)Br | 89.3 ± 0.7
N/C=C1\N(CN)C1(F)CS -> NC[N-]/C(C=[NH2+])=C(/F)CS | 32.6 ± 0.7
N/C=C1\N(CN)C1(F)CS -> NC[N-]/C(C=[NH2+])=C(\F)CS | 36.2 ± 0.7
N/C=C1\N(CN)C1(F)CS -> C=N.NCC1=NC1(F)CS | 42.3 ± 0.7
CC(Br)C=O.c1ccoc1 -> C/C(Br)=C\OC1C=COC1 | 43.5 ± 0.7
CC(Br)C=O.c1ccoc1 -> C/C(Br)=C/OC1C=COC1 | 45.3 ± 0.7
CC(Br)C=O.c1ccoc1 -> C[C@@H](Br)C(=O)[C@@H]1C=CCO1 | 46.5 ± 0.7
CC(Br)C=O.c1ccoc1 -> C[C@@H](Br)C(=O)[C@@H]1C=COC1 | 59.9 ± 0.7
CC(Br)C=O.c1ccoc1 -> C[C@@](Br)(C=O)[C@H]1C=CCO1 | 60.5 ± 0.7
CC(Br)C=O.c1ccoc1 -> C[C@@H](Br)[C@H](O)c1ccco1 | 68.3 ± 0.7
CC(Br)C=O.c1ccoc1 -> O=C[C@@H](Br)C[C@@H]1C=CCO1 | 70.2 ± 0.7
CNC(C=C=C=O)N=O -> C=N.O=C=C/C=C/N=O | 35.9 ± 0.7
CNC(C=C=C=O)N=O -> CN/C(=C/C=C=O)N=O | 51.6 ± 0.7
CSCCBr -> Br.C=CSC | 59.3 ± 0.4
CSCCBr -> C=CBr.CS | 79.7 ± 0.4
CSCCBr -> C.S/C=C\Br | 90.6 ± 2.0
CC(Br)c1ccco1.P -> C[C@@H](Br)[C@]1(P)C=CCO1 | 40.5 ± 0.6
CC(Br)c1ccco1.P -> C[C@@H](Br)[C@@H]1C=C[C@@H](P)O1 | 42.8 ± 0.6
CC(Br)c1ccco1.P -> C[C@@H](Br)C1=C[C@@H](P)CO1 | 46.6 ± 2.1
CC(Br)c1ccco1.P -> C[C@@H](Br)[C@@H]1OC=C[C@H]1P | 47.4 ± 2.1
CC(Br)c1ccco1.P -> C[C@@H](Br)[C@H]1OC=C[C@@H]1P | 48.0 ± 2.1
CC(Br)c1ccco1.P -> C[C@@H](Br)[C@@]1(P)CC=CO1 | 50.4 ± 0.6
CC(Br)c1ccco1.P -> C[C@@H](Br)C1=CC[C@H](P)O1 | 53.6 ± 0.6
CC(Br)c1ccco1.P -> C[C@@H](Br)[C@]1(P)CC=CO1 | 55.5 ± 0.6
CC(=O)NCCBr.[SiH4] -> CC(NCCBr)O[SiH3] | 36.5 ± 0.6
CC(=O)NCCBr.[SiH4] -> CC=O.[SiH3]NCCBr | 47.2 ± 0.6
CC(=O)NCCBr.[SiH4] -> CC(O)([SiH3])NCCBr | 60.6 ± 0.6
CC(=O)NCCBr.[SiH4] -> CCNC(C)=O.[SiH3]Br | 64.6 ± 0.6
CC(Br)CCl -> Br.C=CCCl | 57.2 ± 0.4
CC(Br)CCl -> Br.C/C=C\Cl | 58.4 ± 0.4
CC(Br)CCl -> Br.C/C=C/Cl | 59.4 ± 0.4
CC(Br)CCl -> C=C(C)Br.Cl | 66.6 ± 0.3
CC(Br)CCl -> ClCCCBr | 74.1 ± 0.4
CC(Br)CCl -> CCC(Cl)Br | 75.4 ± 0.4
CC(Br)CCl -> C=CBr.CCl | 109.3 ± 2.0
C=C=C(O)C(C)(CN)C(C)=S -> C=C/C(O)=C(\C)C(C)=S.C=N | 46.9 ± 0.8
C=C=C(O)C(C)(CN)C(C)=S -> CC#CO.CC(=S)/C(C)=C/N | 53.2 ± 0.8
C=C=C(O)C(C)(CN)C(C)=S -> C=C(CN)C(C)=S.CC#CO | 60.4 ± 0.8
C=C=C(O)C(C)(CN)C(C)=S -> C=C=C(O)C(C)(CN)C(=C)S | 62.3 ± 0.8
C=C=C(O)C(C)(CN)C(C)=S -> CC(=S)C1(C)CNCC=C1O | 70.8 ± 0.8
C=NC1N=CC(C)=C1S -> C=[NH+]C1N=CC(C)=C1[S-] | 17.8 ± 0.6
C=NC1N=CC(C)=C1S -> C=NC1=NC=C(C)C1S | 30.5 ± 0.6
C=NC1N=CC(C)=C1S -> C=Nc1[nH]cc(C)c1S | 36.1 ± 0.6
C=NC1N=CC(C)=C1S -> C#N.CC1=C(S)C=NC1 | 45.9 ± 0.6
C=NC1N=CC(C)=C1S -> C#N.CC1C=NC=C1S | 51.0 ± 0.6